Loss of formaldehyde, calculated barrier and reaction energy (gas phase, electronic energies; products apart; closed-shell steps only; from a machine-learned potential)

(barrier, reaction energy; kJ/mol)
N#C/C=C/CCO → C=CCC#N.C=O: 198 ± 2, 90 ± 2
COCC(CC#N)c1ccccc1 → C=O.CC(CC#N)c1ccccc1: 380 ± 9, 39 ± 4
C=CC(CO)C(=C)C(=C)C → C=C/C=C(/C)C(=C)C.C=O: 189 ± 2, 64 ± 2
COC(CCO)c1ccccc1 → C=O.OCC/C=C1/C=CC=CC1: 273 ± 2, 172 ± 2
CCC1(C=O)CCNC1 → C=O.CCC1=CCNC1: 310 ± 3, 123 ± 3
C=C[C@@]1(OC)CC[C@H]1C → C/C=C1\CCC1C.C=O: 207 ± 2, 49 ± 2
N/C=N/CNCO → C=O.N/C=N/CN: 173 ± 2, 75 ± 2
C[SiH2]/C(=C\P)N(C)CO → C/N=C(/CP)[SiH2]C.C=O: 157 ± 3, 72 ± 3